Easiest reactions found, calculated (electronic energies, gas phase; closed-shell steps only; machine-learned potential, ±0.03 eV)

**C=C(C=C=N)C1(PO)CCO1**

| product | barrier (eV) | reaction energy (eV) |
|---|---|---|
| C=C(C=C=N)/C(CCO)=P/O | 2.42 | -0.51 |
| C=C([C@H]1C=N1)[C@]1(PO)CCO1 | 2.89 | 1.03 |